Computed reactant, transition state and product (electronic energies, gas phase; ±0.7 kcal/mol)

CN=C=NC1(N=N)CC=C1C → CN=C=NC1=C(C)CC1.N#N (loss of nitrogen)

Start (Å)
C 2.67 2.56 -1.62
N 1.71 2.50 -0.53
C 0.80 1.71 -0.40
N -0.22 1.05 -0.23
C -0.21 -0.22 0.45
N 1.05 -0.93 0.08
N 1.05 -2.17 0.08
C -0.41 -0.20 2.00
C -1.65 -1.01 1.71
C -1.51 -0.99 0.38
C -2.27 -1.46 -0.80
H 2.89 1.56 -2.01
H 3.58 3.01 -1.26
H 2.26 3.17 -2.42
H 0.11 -2.54 0.34
H -0.59 0.80 2.39
H 0.39 -0.68 2.57
H -2.42 -1.42 2.36
H -2.53 -0.61 -1.43
H -1.69 -2.15 -1.41
H -3.19 -1.96 -0.50

Saddle point (Å), 10.5 kcal/mol above the start
C 2.99 2.30 -1.42
N 1.86 2.43 -0.50
C 0.87 1.73 -0.48
N -0.23 1.19 -0.43
C -0.49 0.03 0.33
N 0.90 -1.11 -0.12
N 0.84 -2.16 0.41
C -0.45 -0.17 1.86
C -1.41 -1.32 1.50
C -1.64 -0.80 0.24
C -2.51 -1.16 -0.91
H 3.22 1.25 -1.61
H 3.85 2.78 -0.97
H 2.75 2.79 -2.36
H -0.14 -2.23 1.03
H -0.94 0.64 2.39
H 0.51 -0.41 2.31
H -1.97 -2.01 2.12
H -2.84 -0.26 -1.43
H -1.96 -1.77 -1.63
H -3.38 -1.73 -0.58

Product (Å), -61.5 kcal/mol from the start
C 2.79 2.64 -0.81
N 1.40 2.68 -0.41
C 0.59 1.78 -0.53
N -0.35 1.00 -0.70
C -0.74 0.03 0.22
N 2.22 -1.21 -1.12
N 1.58 -2.05 -0.81
C -0.29 -0.30 1.62
C -1.34 -1.46 1.53
C -1.64 -0.96 0.13
C -2.57 -1.43 -0.93
H 3.09 1.67 -1.20
H 3.41 2.90 0.04
H 2.95 3.40 -1.58
H -0.90 -2.46 1.58
H -0.52 0.46 2.37
H 0.74 -0.63 1.73
H -2.16 -1.39 2.24
H -2.53 -0.77 -1.79
H -2.32 -2.44 -1.25
H -3.60 -1.46 -0.56

Changing bonds at start, saddle and product (Å; atoms numbered as listed): C5-N6 1.49, 1.85, 3.47; N7-H15 1.04, 1.17, 3.47; C9-H15 2.71, 1.63, 1.09


C=C/C(=C/O)C(=C)N(C)C → C=C/C(C=O)=C(/C)N(C)C ([1,5] hydrogen shift)

Start (Å)
C -2.01 1.34 2.29
C -1.08 0.64 1.63
C -0.67 0.87 0.24
C -0.65 2.11 -0.28
O -0.30 2.43 -1.55
C -0.25 -0.30 -0.57
C -0.85 -0.57 -1.75
N 0.75 -1.10 -0.01
C 1.89 -0.41 0.57
C 1.12 -2.28 -0.74
H -2.23 1.12 3.33
H -2.57 2.13 1.82
H -0.59 -0.19 2.13
H -0.88 2.98 0.31
H -0.14 1.61 -2.03
H -0.55 -1.38 -2.39
H -1.72 0.00 -2.04
H 2.59 -0.06 -0.21
H 1.57 0.45 1.14
H 2.43 -1.09 1.22
H 1.80 -2.87 -0.13
H 1.62 -2.05 -1.69
H 0.23 -2.88 -0.95

Saddle point (Å), 17.9 kcal/mol above the start
C -1.45 1.58 2.51
C -0.85 0.72 1.68
C -0.75 0.84 0.22
C -0.98 2.04 -0.44
O -1.02 2.21 -1.71
C -0.27 -0.24 -0.61
C -0.78 -0.32 -1.93
N 0.76 -1.02 -0.20
C 1.75 -0.58 0.78
C 1.15 -2.19 -0.95
H -1.47 1.38 3.57
H -1.93 2.48 2.17
H -0.44 -0.18 2.11
H -1.08 2.94 0.17
H -0.75 1.04 -2.10
H -0.29 -0.97 -2.64
H -1.86 -0.31 -2.00
H 2.74 -0.64 0.33
H 1.56 0.45 1.07
H 1.73 -1.22 1.67
H 1.62 -2.90 -0.26
H 1.87 -1.95 -1.74
H 0.28 -2.66 -1.39

Product (Å), -5.6 kcal/mol from the start
C -0.69 1.89 2.45
C -0.69 0.87 1.59
C -0.72 0.96 0.13
C -1.42 2.11 -0.42
O -1.44 2.50 -1.58
C -0.23 -0.08 -0.65
C -0.62 -0.27 -2.08
N 0.59 -1.03 -0.12
C 1.62 -0.71 0.86
C 0.86 -2.27 -0.83
H -0.76 1.72 3.52
H -0.63 2.92 2.13
H -0.71 -0.14 2.00
H -1.99 2.67 0.34
H -1.15 0.60 -2.44
H 0.26 -0.43 -2.71
H -1.27 -1.14 -2.18
H 2.60 -0.93 0.42
H 1.58 0.34 1.11
H 1.52 -1.30 1.77
H 1.18 -3.01 -0.10
H 1.66 -2.15 -1.57
H -0.03 -2.64 -1.32

Bond lengths, start to saddle to product (Å; atoms in order): O5-H15 0.97, 1.26, 2.11; C7-H15 2.30, 1.37, 1.08


CC(=O)NCCC(=O)[O-] → CC(=N)[O-].O=C1CCO1

Start (Å)
C 0.13 0.44 0.77
C -1.30 0.29 1.27
C -1.55 0.89 2.69
O -2.72 0.76 3.10
O -0.56 1.41 3.24
N 0.23 -0.17 -0.55
C 1.33 -0.13 -1.33
C 1.22 -0.83 -2.66
O 2.37 0.43 -1.00
H 0.41 1.49 0.72
H 0.82 -0.04 1.46
H -1.99 0.78 0.58
H -1.58 -0.76 1.30
H -0.57 -0.66 -0.90
H 1.42 -0.11 -3.45
H 0.24 -1.29 -2.83
H 1.99 -1.60 -2.71

Saddle point (Å), 44.9 kcal/mol above the start
C -0.07 0.59 1.23
C -1.53 0.27 1.35
C -1.63 0.90 2.72
O -2.58 1.01 3.48
O -0.40 1.31 2.89
N 0.14 -0.29 -0.71
C 1.28 -0.16 -1.36
C 1.43 -0.81 -2.74
O 2.27 0.46 -0.93
H 0.27 1.49 0.75
H 0.68 -0.11 1.53
H -2.15 0.76 0.60
H -1.75 -0.80 1.34
H -0.54 -0.84 -1.24
H 1.69 -0.03 -3.46
H 0.53 -1.33 -3.07
H 2.26 -1.51 -2.71

Product (Å), 33.1 kcal/mol from the start
C 0.56 0.96 1.57
C -0.83 1.28 1.04
C -1.11 1.70 2.47
O -2.02 2.17 3.10
O 0.13 1.39 2.94
N -0.16 -1.56 -0.32
C 0.44 -0.85 -1.26
C 0.59 -1.42 -2.68
O 0.91 0.31 -1.11
H 1.37 1.59 1.22
H 0.81 -0.09 1.55
H -0.89 2.08 0.31
H -1.36 0.40 0.70
H -0.43 -2.45 -0.72
H 0.14 -0.73 -3.39
H 0.13 -2.40 -2.80
H 1.65 -1.49 -2.92

Bond lengths, start to saddle to product (Å; atoms in order): C1-N6 1.46, 2.14, 3.23; C1-O5 2.74, 1.83, 1.50